Easiest reactions found, calculated (gas phase, electronic energies; products apart; closed-shell steps only; machine-learned potential)

# C#CCCC(F)(CC)PO
  C#CC/C=C(\CC)PO.F   barrier 49.3 ± 0.7 kcal/mol, energy change 14.5 ± 0.7 kcal/mol  (loss of hydrogen fluoride)
  C#CCC/C(CC)=P/O.F   barrier 52.5 ± 0.7 kcal/mol, energy change 8.0 ± 0.7 kcal/mol  (loss of hydrogen fluoride)
  C#CCCC(F)CC.O=P   barrier 80.0 ± 0.7 kcal/mol, energy change 24.8 ± 0.7 kcal/mol

# C/N=C(/CC(C)=O)CC(=O)O
  C/N=C1\C=C(O)OC(C)(O)C1   barrier 35.6 ± 0.8 kcal/mol, energy change 9.4 ± 0.8 kcal/mol
  C/N=C1/C=C(C)OC(O)(O)C1   barrier 41.0 ± 0.8 kcal/mol, energy change 9.3 ± 0.8 kcal/mol
  C=C(CC(C)=O)NC.O=C=O   barrier 43.5 ± 0.8 kcal/mol, energy change -4.7 ± 0.8 kcal/mol  (loss of carbon dioxide)
  CN1/C(=C/C(=O)O)CC1(C)O   barrier 44.5 ± 0.8 kcal/mol, energy change 5.4 ± 0.8 kcal/mol
  C=NC(=C)CC(C)=O.O=CO   barrier 69.0 ± 0.8 kcal/mol, energy change 29.8 ± 0.8 kcal/mol  (loss of formic acid)
  C/N=C(\C)CC(C)=O.O=C=O   barrier 74.3 ± 0.8 kcal/mol, energy change -6.0 ± 0.8 kcal/mol  (loss of carbon dioxide)

# C/N=C(\CCC(=O)O)OC(C)=O
  C=C=O.CNC(=O)CCC(=O)O   barrier 34.8 ± 0.8 kcal/mol, energy change 13.4 ± 0.8 kcal/mol  (loss of ketene)
  C/N=C1\CC=C(O)OC(C)(O)O1   barrier 50.9 ± 0.8 kcal/mol, energy change 32.0 ± 0.8 kcal/mol
  C/N=C(\CC=C(O)O)OC(C)=O   barrier 75.8 ± 0.8 kcal/mol, energy change 26.0 ± 0.8 kcal/mol  ([1,3] hydrogen shift)

# C/N=C(\COC)CC(=O)OC
  CN/C(=C/C(=O)OC)COC   barrier 56.1 ± 0.8 kcal/mol, energy change -6.8 ± 0.8 kcal/mol  ([1,3] hydrogen shift)

# C/N=C(/C)B(O)O
  CC1=NCB1O.O   barrier 78.4 ± 0.5 kcal/mol, energy change 56.2 ± 0.5 kcal/mol  (loss of water)

# C=C(C)P1C(N)=CC1C
  CC(C)=PC(C)C=C=N   barrier 46.6 ± 0.6 kcal/mol, energy change 12.5 ± 0.6 kcal/mol
  C=C=C.CC1CC(N)=P1   barrier 56.8 ± 0.6 kcal/mol, energy change 36.2 ± 0.6 kcal/mol
  C=C(C)P1[NH2+][C-]=CC1C   barrier 71.1 ± 2.1 kcal/mol, energy change 40.3 ± 0.6 kcal/mol  ([1,2] shift of a group)
  CC1=CC(=N)P1C(C)C   barrier 73.1 ± 0.6 kcal/mol, energy change -3.5 ± 0.6 kcal/mol
  C=C(C)PC(C)C=C=N   barrier 86.0 ± 0.6 kcal/mol, energy change 14.0 ± 0.6 kcal/mol

# CC1=C2CCO[C@]2(O)C[Si@H]1C
  CC1=C(CCO)C(=O)C[SiH]1C   barrier 40.1 ± 0.8 kcal/mol, energy change -3.7 ± 0.8 kcal/mol
  C/C1=C\CCOC(=O)C[SiH]1C   barrier 82.8 ± 0.8 kcal/mol, energy change 1.3 ± 0.8 kcal/mol

# CSC1=NC1C
  C=CC(=N)SC   barrier 54.0 ± 2.1 kcal/mol, energy change -20.7 ± 0.4 kcal/mol
  CC1C(=S)N1C   barrier 69.8 ± 2.1 kcal/mol, energy change 0.6 ± 0.4 kcal/mol  ([1,3] shift of a group)
  CC(C)C1=NS1   barrier 77.0 ± 2.0 kcal/mol, energy change -2.5 ± 0.4 kcal/mol